Lowest calculated barriers found (gas phase, electronic energies; products apart, ions in contact; closed-shell steps only; machine-learned potential)

Start: NC(=O)C(N)CC(=O)O
1. N[C@@H]1CC(=O)O[C@]1(N)O; Ea = 42 ± 1 kcal/mol, ΔE = 13 ± 1 kcal/mol
2. N[C@@H]1C=C(O)O[C@]1(N)O; Ea = 51 ± 1 kcal/mol, ΔE = 34 ± 1 kcal/mol
3. N=C(O)C(N)CC(=O)O; Ea = 51 ± 1 kcal/mol, ΔE = 16 ± 1 kcal/mol  ([1,3] hydrogen shift)
4. N=C1OC(O)(O)CC1N; Ea = 60 ± 1 kcal/mol, ΔE = 22 ± 1 kcal/mol
5. NC1CC(=O)NC1=O.O; Ea = 61 ± 1 kcal/mol, ΔE = 10 ± 1 kcal/mol  (loss of water)
6. N[C@@]1(O)N[C@@H]1CC(=O)O; Ea = 61 ± 1 kcal/mol, ΔE = 36 ± 1 kcal/mol
7. N/C(O)=C(/N)CC(=O)O; Ea = 70 ± 1 kcal/mol, ΔE = 21 ± 1 kcal/mol  ([1,3] hydrogen shift)
8. CC(N)C(N)=O.O=C=O; Ea = 83 ± 1 kcal/mol, ΔE = -3 ± 1 kcal/mol  (loss of carbon dioxide)
9. N=C=O.NCCC(=O)O; Ea = 91 ± 1 kcal/mol, ΔE = 20 ± 1 kcal/mol  (loss of isocyanic acid)

---

Start: NC(CBr)B(O)O
1. [Br-].[NH2+]=CCB(O)O; Ea = 46 ± 1 kcal/mol, ΔE = 1 ± 1 kcal/mol  (loss of bromide)
2. Br.C=C(N)B(O)O; Ea = 52 ± 1 kcal/mol, ΔE = 11 ± 1 kcal/mol  (loss of hydrogen bromide)
3. OB(O)C1C[NH2+]1.[Br-]; Ea = 55 ± 1 kcal/mol, ΔE = 10 ± 1 kcal/mol  (loss of bromide)
4. N.OB1OC1CBr; Ea = 71 ± 1 kcal/mol, ΔE = 46 ± 1 kcal/mol  (loss of ammonia)
5. N=CCBr.OBO; Ea = 116 ± 1 kcal/mol, ΔE = 27 ± 1 kcal/mol

---

Start: NC(CCF)C(F)(F)F
1. C=CC(N)C(F)(F)F.F; Ea = 63 ± 1 kcal/mol, ΔE = 16 ± 1 kcal/mol  (loss of hydrogen fluoride)
2. FC/C=C/C(F)(F)F.N; Ea = 71 ± 1 kcal/mol, ΔE = 21 ± 1 kcal/mol  (loss of ammonia)
3. FC/C=C\C(F)(F)F.N; Ea = 72 ± 1 kcal/mol, ΔE = 23 ± 1 kcal/mol  (loss of ammonia)
4. F.NC(CCF)=C(F)F; Ea = 81 ± 1 kcal/mol, ΔE = 32 ± 1 kcal/mol  (loss of hydrogen fluoride)
5. F.NC1(C(F)(F)F)CC1; Ea = 87 ± 1 kcal/mol, ΔE = 17 ± 1 kcal/mol  (loss of hydrogen fluoride)
6. NC(F)C(F)(F)CCF; Ea = 103 ± 1 kcal/mol, ΔE = 6 ± 1 kcal/mol
7. CCF.N=CC(F)(F)F; Ea = 113 ± 1 kcal/mol, ΔE = 26 ± 1 kcal/mol
8. NC(CF)CC(F)(F)F; Ea = 126 ± 1 kcal/mol, ΔE = 1 ± 1 kcal/mol

---

Start: CC(N)c1ccc(C#N)cc1
1. CC=N.N#Cc1ccccc1; Ea = 90 ± 1 kcal/mol, ΔE = 20 ± 1 kcal/mol

---

Start: CC(N)c1ccccc1
1. C=Cc1ccccc1.N; Ea = 73 ± 1 kcal/mol, ΔE = 15 ± 1 kcal/mol  (loss of ammonia)
2. C[C@@H]1N[C@@]12C=CC=CC2; Ea = 88 ± 2 kcal/mol, ΔE = 42 ± 1 kcal/mol
3. CC=N.c1ccccc1; Ea = 103 ± 1 kcal/mol, ΔE = 20 ± 1 kcal/mol

---

Start: NC(CBr)c1ccccc1
1. Br.C=C(N)c1ccccc1; Ea = 58 ± 1 kcal/mol, ΔE = 15 ± 1 kcal/mol  (loss of hydrogen bromide)
2. BrC[C@@H]1N[C@@]12C=CC=CC2; Ea = 89 ± 2 kcal/mol, ΔE = 43 ± 1 kcal/mol

---

Start: CC(=O)CCCN
1. CC1(O)CCCN1; Ea = 34 ± 1 kcal/mol, ΔE = -2 ± 1 kcal/mol
2. C=C(C)O.C=CN; Ea = 66 ± 1 kcal/mol, ΔE = 31 ± 1 kcal/mol
3. C=CCC(C)=O.N; Ea = 68 ± 1 kcal/mol, ΔE = 17 ± 1 kcal/mol  (loss of ammonia)
4. C=C(O)CCCN; Ea = 70 ± 1 kcal/mol, ΔE = 10 ± 1 kcal/mol  ([1,3] hydrogen shift)
5. C/C(O)=C\CCN; Ea = 71 ± 1 kcal/mol, ΔE = 13 ± 1 kcal/mol  ([1,3] hydrogen shift)
6. C.O=C1CCCN1; Ea = 73 ± 1 kcal/mol, ΔE = -8 ± 1 kcal/mol  (loss of methane)
7. C/C(O)=C/CCN; Ea = 74 ± 1 kcal/mol, ΔE = 12 ± 1 kcal/mol  ([1,3] hydrogen shift)
8. CCCNC(C)=O; Ea = 76 ± 1 kcal/mol, ΔE = -13 ± 1 kcal/mol
9. C=N.CCC(C)=O; Ea = 108 ± 1 kcal/mol, ΔE = 23 ± 1 kcal/mol

---

Start: NC(F)CCl
1. F.N=CCCl; Ea = 46 ± 1 kcal/mol, ΔE = 17 ± 1 kcal/mol  (loss of hydrogen fluoride)
2. F.N/C=C\Cl; Ea = 46 ± 1 kcal/mol, ΔE = 16 ± 1 kcal/mol  (loss of hydrogen fluoride)
3. F.N/C=C/Cl; Ea = 51 ± 1 kcal/mol, ΔE = 20 ± 1 kcal/mol  (loss of hydrogen fluoride)
4. CC(=N)F.Cl; Ea = 64 ± 1 kcal/mol, ΔE = 7 ± 1 kcal/mol  (loss of hydrogen chloride)
5. [NH3+]C(F)[CH-]Cl; Ea = 74 ± 1 kcal/mol, ΔE = 69 ± 1 kcal/mol  ([1,3] hydrogen shift)
6. C=C(N)F.Cl; Ea = 74 ± 1 kcal/mol, ΔE = 19 ± 1 kcal/mol  (loss of hydrogen chloride)
7. CCl.N=CF; Ea = 108 ± 1 kcal/mol, ΔE = 21 ± 1 kcal/mol  (loss of chloromethane)

---

Start: NC(F)Cc1ccccc1
1. F.N=CCc1ccccc1; Ea = 43 ± 1 kcal/mol, ΔE = 18 ± 1 kcal/mol  (loss of hydrogen fluoride)
2. C=C1C=CC=CC1.N=CF; Ea = 74 ± 1 kcal/mol, ΔE = 53 ± 1 kcal/mol
3. F[C@@H]1C[C@@]2(C=CC=CC2)N1; Ea = 85 ± 2 kcal/mol, ΔE = 44 ± 1 kcal/mol
4. Cc1ccccc1.N=CF; Ea = 87 ± 2 kcal/mol, ΔE = 21 ± 1 kcal/mol
5. F[C@@H]1CC2=CC=CC[C@@H]2N1; Ea = 91 ± 1 kcal/mol, ΔE = 27 ± 1 kcal/mol
6. FC1CC2(C=CCC=C2)N1; Ea = 94 ± 1 kcal/mol, ΔE = 44 ± 1 kcal/mol
7. NC1(F)CC12C=CCC=C2; Ea = 95 ± 1 kcal/mol, ΔE = 44 ± 1 kcal/mol

---

Start: CC(N)C(N)=O
1. CC(N)C(=N)O; Ea = 47 ± 1 kcal/mol, ΔE = 12 ± 1 kcal/mol  ([1,3] hydrogen shift)
2. C[C@@H]1N[C@@]1(N)O; Ea = 64 ± 1 kcal/mol, ΔE = 35 ± 1 kcal/mol
3. C/C(N)=C(/N)O; Ea = 70 ± 1 kcal/mol, ΔE = 24 ± 1 kcal/mol  ([1,3] hydrogen shift)
4. N[C@@H]1C[C@@]1(N)O; Ea = 76 ± 1 kcal/mol, ΔE = 38 ± 1 kcal/mol
5. C/C(N)=C(/[NH3+])[O-]; Ea = 80 ± 1 kcal/mol, ΔE = 42 ± 1 kcal/mol  ([1,3] hydrogen shift)
6. CCN.N=C=O; Ea = 103 ± 1 kcal/mol, ΔE = 20 ± 1 kcal/mol  (loss of isocyanic acid)

---

Start: C#CCC(N)COC
1. C=C=C.COCC=N; Ea = 53 ± 1 kcal/mol, ΔE = 22 ± 1 kcal/mol
2. C=C1CC(COC)N1; Ea = 78 ± 1 kcal/mol, ΔE = -7 ± 1 kcal/mol
3. C#CC.COCC=N; Ea = 82 ± 2 kcal/mol, ΔE = 21 ± 1 kcal/mol
4. C/C=C1/CC(N)CO1; Ea = 83 ± 1 kcal/mol, ΔE = -37 ± 1 kcal/mol

---

Start: C=C(C)C(N)CO
1. C=O.CC(C)=CN; Ea = 43 ± 1 kcal/mol, ΔE = 17 ± 1 kcal/mol  (loss of formaldehyde)
2. CC1(C)OCC1N; Ea = 66 ± 1 kcal/mol, ΔE = 5 ± 1 kcal/mol
3. C=C(C)C(=C)N.O; Ea = 70 ± 1 kcal/mol, ΔE = 5 ± 1 kcal/mol  (loss of water)
4. CC1(C)[C@@H](N)[C@@H]1O; Ea = 74 ± 1 kcal/mol, ΔE = 8 ± 1 kcal/mol
5. C[C@@H]1COC[C@@H]1N; Ea = 80 ± 1 kcal/mol, ΔE = -5 ± 1 kcal/mol
6. C[C@@H]1COC[C@H]1N; Ea = 80 ± 1 kcal/mol, ΔE = -6 ± 1 kcal/mol
7. C=C(C)CC=N.O; Ea = 88 ± 1 kcal/mol, ΔE = 8 ± 1 kcal/mol  (loss of water)
8. C=C(C)CN.C=O; Ea = 94 ± 1 kcal/mol, ΔE = 22 ± 1 kcal/mol  (loss of formaldehyde)
9. C=CC.N=CCO; Ea = 101 ± 1 kcal/mol, ΔE = 20 ± 1 kcal/mol  (loss of propene)